Computed barriers for different R in [R]C1CCCC1=O (electronic energies, gas phase; closed-shell steps only; lowest routes found; machine-learned potential, ±0.5 kcal/mol)

R = difluoromethyl: O=C1CCCC1C(F)F → C=CCC(C=O)C(F)F

barrier relative to R = H, reaction energy (kcal/mol)
R = methoxy, -6, +23
R = fluoro, -4, +21
R = trimethylsilyl, -3, +24
R = ethyl, -2, +25
R = difluoromethyl, -1, +25
R = H, 0, +23
R = dimethylphosphino, 0, +24
R = methoxymethyl, +1, +25
R = tert-butyl, +1, +25
(R = H: 91 kcal/mol)